Calculated barriers (electronic energies, gas phase; machine-learned potential)

CC[C:2](=[CH2:1])[PH:3]C → CC[CH:2]1[CH2:1][P:3]1C (rearrangement): broken P3–H4; formed C1–P3, C2–H4; barrier 54.1 ± 2.0 kcal/mol

CCC(=[CH2:1])[PH:2]C → CC/C([CH3:1])=[P:2]\C ([1,3] hydrogen shift): broken P2–H3; formed C1–H3; barrier 58.0 ± 0.4 kcal/mol

CCC(=[CH2:1])[PH:2]C → CC/C([CH3:1])=[P:2]/C ([1,3] hydrogen shift): broken P2–H3; formed C1–H3; barrier 71.1 ± 0.4 kcal/mol